Calculated reactions, lowest barriers found (electronic energies, gas phase; reactants and products apart; ±0.7 kcal/mol)

From F[C@]1(P)[BH2-][C@@]12C=[O+]C2
- BC1OC/C1=C(\F)P: barrier 8.1 kcal/mol, ΔE = 1.1 kcal/mol
- BC(F)(P)C(=C)C=O: barrier 27.0 kcal/mol, ΔE = -20.5 kcal/mol
- BC(=P)C1=COC1.F: barrier 55.3 kcal/mol, ΔE = -0.7 kcal/mol

* * *

From FC1CNCN1.O=NC(O)=C=S
- FC1CNC=N1.O=N/C(O)=C\S: barrier 11.0 kcal/mol, ΔE = -20.2 kcal/mol

* * *

From COC1=C2CC(=O)[C@H]2[C@@H]1Cl
- CO/C(=C\Cl)C1=CC(=O)C1: barrier 20.2 kcal/mol, ΔE = -28.3 kcal/mol
- CO[C@@]12[C@@H]3[C@@H](C(=O)[C@@H]31)[C@@H]2Cl: barrier 66.9 kcal/mol, ΔE = -11.9 kcal/mol

* * *

From CS/C(O)=C(\C)C(C)(C)S
- CSC(=O)C(C)=C(C)C.S: barrier 23.6 kcal/mol, ΔE = 0.4 kcal/mol
- CC(=C=O)C(C)(C)S.CS: barrier 46.9 kcal/mol, ΔE = 16.3 kcal/mol
- C.CSC(=O)/C(C)=C(\C)S: barrier 58.8 kcal/mol, ΔE = -2.1 kcal/mol
- CS[C@H](O)[C@]1(C)SC1(C)C: barrier 62.1 kcal/mol, ΔE = -3.0 kcal/mol